Isomers, calculated energies in kcal/mol (gas phase, no zero-point energy; best shapes found; machine-learned potential, ±0.5 kcal/mol)

O=CCB(O)O < O/C=C/B(O)O < OCC1OB1O
0, 8, 48

---

NC(Br)CC(=O)Cl < NC(CBr)C(=O)Cl < O[C@@]1(Cl)N[C@@H]1CBr
0, 5, 33

---

C/C(O)=C1/CCC(C)C1 < C/C=C/CC(C)C(C)=O < CC(=O)[C@@]1(C)CC[C@H]1C < C/C=C/C/C(C)=C(/C)O
0, 6, 9, 16

---

C=Cc1cc[nH]c(=O)c1 ≈ C=Cc1ccnc(O)c1 < C=CC1=CC=NC(=O)C1 < C[C@@H]1C2=CC=NC(=O)[C@@H]21
0, 0, 22, 57

---

C/C=[NH+]\N=C(/[O-])Cl < Cl/N=C1/NCCO1 < ClC1=NNCCO1 < C=N/N=C(/Cl)OC < [O-]/C(Cl)=N\[NH+]1CC1 < C=COC(Cl)N=N
0, 4, 8, 27, 28, 36

---

C=C(C)NNc1[nH]ncc1F < C=C(C)NNC1(C(=C)F)N=N1 < C=C(C)NNC12NN1C=C2F
0, 42, 73

---

NC(=O)OCCNCl < NC1(Cl)OCCNO1 < N=C(Cl)OCCNO < N=C(Cl)ONCCO
0, 28, 36, 41

---

C=C1C[C@@H](C)C[C@H]1O < C[C@H]1C=C[C@@H](CO)C1 < CC1C=COCCC1 < C=CCC(C)CC=O < C[C@@H]1C[C@@H]2CO[C@@H]2C1
0, 1, 7, 8, 10

---

N/C=C1/CNC(=C=O)C1=O < N/C=C1/CN2C(=O)C2C1=O < N=CC1=C(O)C(=C=O)NC1
0, 8, 10

---

CC/C=C\C(S)CC#N < CCC(CC=S)C1=NC1 < CCC(/C=C/S)C1=NC1 < CC[C@@H]1[C@H](C=S)[C@]12CN2 ≈ CC[C@@H]1[C@H](C=S)[C@@]12CN2
0, 38, 39, 46, 46